Computed reactions, easiest found (gas phase, electronic energies; reactants and products apart; from a machine-learned potential)

product, barrier, reaction energy (kcal/mol)

C=CF.CC(N)/N=C/F
C/C(N)=N\C(F)CCF	35.8 ± 0.6	-35.9 ± 0.6  (addition)
C/C(N)=N/C(F)CCF	36.9 ± 0.6	-36.7 ± 0.6  (addition)
C/C(N)=N/[C@@H](F)[C@H](C)F	37.6 ± 0.6	-39.8 ± 0.6  (addition)
C/C=N/[C@@H](F)C[C@@H](N)F	46.2 ± 0.6	-33.4 ± 0.6
C[C@@H](F)N[C@@H](C)/N=C/F	49.8 ± 0.6	-27.1 ± 0.6  (addition)

* * *

CC1=C2NC12.NC1CN=N1
C[C@@]1(N[C@@H]2CN=N2)[C-]2[NH2+][C@@H]21	16.9 ± 0.7	-7.8 ± 0.7  (addition)

* * *

C=NC(O)Cl.CC1=CNOP(=N[S-])=[O+]1
Cc1c[nH]op(NSC/N=C(\O)Cl)o1	17.4 ± 2.2	-48.0 ± 2.2  (addition)
C[C@@]1(CN[C@@H](O)Cl)C=NOP(=N[S-])=[O+]1	28.0 ± 2.3	-30.0 ± 2.2  (addition)
C=NC(Cl)OSNp1o[nH]cc(C)o1	33.2 ± 2.2	-27.7 ± 2.2  (addition)
C[C@@H]1[O+]=P(=N[S-])ON[C@H]1C/N=C(\O)Cl	39.1 ± 2.2	-25.6 ± 2.2  (addition)

* * *

C/C=C\N1O[C@@H](C)[C@@H]1OC
CC/C=N\O/C(C)=C/OC	50.3 ± 0.7	-11.3 ± 0.7
C/C=C\N=C/OC.CC=O	70.6 ± 2.1	-31.5 ± 0.7  (retro-[2+2] cycloaddition)

* * *

CO[C]CC(C)=O
CC(=O)CC1CO1	32.2 ± 0.3	-44.5 ± 0.3

* * *

C=C(C)N([O-])N(C)[S+]=O.[SiH3]C1C=CN1
C=C(C)N(O)N(C)SO[SiH2]C1C=CN1	25.2 ± 2.3	-61.1 ± 1.0  (addition)

* * *

CNN=C=O.S=C1CCOO1
CN/N=C(\O)SC1=CCOO1	28.0 ± 0.8	2.5 ± 0.8  (addition)

* * *

CCC1(P)CC1.O=C=CCl
CCC1(PC(Cl)C=O)CC1	29.8 ± 0.7	-31.7 ± 0.7  (addition)
CCC1(PC(=O)CCl)CC1	35.0 ± 0.7	-35.0 ± 0.7  (addition)
O=CC(Cl)CCC1(P)CC1	51.9 ± 0.7	-30.9 ± 0.7  (addition)